Easiest reactions found, calculated (gas phase, electronic energies; reactants and products apart; closed-shell steps only)

**CCO.O=C(O)CC1C=CCC1**

| product | barrier (kcal/mol) | reaction energy (kcal/mol) |
|---|---|---|
| CCOC(O)(O)CC1C=CCC1 | 37.3 ± 0.5 | 1.2 ± 0.5 |
| CC1C=CCC1.CCOC(=O)O | 81.3 ± 0.5 | -5.6 ± 0.5 |
| CC[C@H]1[C@H](CC(=O)O)CC[C@H]1O | 84.0 ± 2.1 | -24.9 ± 0.5 |

**N[C@H]1C(=O)[C@@H]1N**

| product | barrier (kcal/mol) | reaction energy (kcal/mol) |
|---|---|---|
| N/C=C(/[O-])C=[NH2+] | 5.3 ± 0.4 | -9.7 ± 0.5 |

**OC1C=CCC1.P**

| product | barrier (kcal/mol) | reaction energy (kcal/mol) |
|---|---|---|
| O[C@H]1CC[C@@H](P)C1 | 46.9 ± 0.5 | -21.6 ± 0.5 |
| O[C@H]1CCC[C@H]1P | 47.3 ± 0.5 | -23.2 ± 0.5 |
| O[C@H]1CCC[C@@H]1P | 49.5 ± 2.1 | -20.9 ± 0.5 |
| O[C@H]1CC[C@H](P)C1 | 74.8 ± 0.5 | -21.4 ± 0.5 |

**FC1C=CCC1.P**

| product | barrier (kcal/mol) | reaction energy (kcal/mol) |
|---|---|---|
| F[C@H]1CC[C@H](P)C1 | 44.7 ± 0.5 | -23.2 ± 0.5 |
| F[C@H]1CCC[C@@H]1P | 46.8 ± 0.5 | -22.9 ± 0.5 |
| F[C@H]1CC[C@@H](P)C1 | 47.1 ± 0.5 | -21.4 ± 0.5 |
| F[C@H]1CCC[C@H]1P | 47.4 ± 0.5 | -20.9 ± 0.5 |

**C=CC(C)(CS)OC**

| product | barrier (kcal/mol) | reaction energy (kcal/mol) |
|---|---|---|
| C/C=C(\C)OC.C=S | 40.0 ± 0.6 | 23.1 ± 0.6 |
| C/C=C(/C)CS.C=O | 47.2 ± 0.6 | 8.7 ± 0.6 |
| C/C=C(\C)CS.C=O | 49.6 ± 0.6 | 8.5 ± 0.6 |
| C=CC(C)(O)CSC | 70.6 ± 0.6 | -10.9 ± 0.6 |
| CC1(CS)CCCO1 | 73.6 ± 2.1 | -21.7 ± 0.6 |
| C=C=C(C)CS.CO | 78.5 ± 0.6 | 27.3 ± 0.6 |
| C=CC(C)OC.C=S | 81.6 ± 0.6 | 28.1 ± 0.6 |

**C1=C[C@H]([C@H]2CO2)CC1.CS**

| product | barrier (kcal/mol) | reaction energy (kcal/mol) |
|---|---|---|
| CS[C@H]1CCC[C@H]1[C@H]1CO1 | 44.1 ± 0.7 | -21.1 ± 0.7 |

**CC(N)(OO)OCl**

| product | barrier (kcal/mol) | reaction energy (kcal/mol) |
|---|---|---|
| CC(=N)OO.OCl | 40.3 ± 0.5 | 11.4 ± 0.5 |
| COC(N)(Cl)OO | 40.6 ± 0.6 | -28.8 ± 0.5 |
| CC(=N)OCl.OO | 50.7 ± 0.5 | 16.5 ± 0.5 |
| C.N=C(OO)OCl | 104.6 ± 0.5 | 18.2 ± 0.5 |

**C=NC[SiH2]N**

| product | barrier (kcal/mol) | reaction energy (kcal/mol) |
|---|---|---|
| CN1C[SiH]1N | 53.3 ± 0.3 | 1.4 ± 0.3 |
| C1NC[SiH2]N1 | 53.5 ± 0.3 | -2.2 ± 0.4 |
| N[SiH]1C=NC1.[H][H] | 79.0 ± 0.3 | 28.2 ± 0.3 |

**CN.CP(C)C1C=CCC1**

| product | barrier (kcal/mol) | reaction energy (kcal/mol) |
|---|---|---|
| CN[C@H]1CCC[C@@H]1P(C)C | 54.1 ± 0.7 | -17.1 ± 0.7 |
| CN[C@H]1CCC[C@H]1P(C)C | 55.4 ± 0.7 | -16.0 ± 0.7 |

**C#[N+][O-].CCC1C=CCC1**

| product | barrier (kcal/mol) | reaction energy (kcal/mol) |
|---|---|---|
| CC[C@H]1CC[C@H]2C=NO[C@@H]12 | 11.3 ± 0.7 | -48.9 ± 0.7 |
| CC[C@H]1C=CC[C@@H]1/C=N\O | 49.0 ± 0.7 | -34.7 ± 0.7 |
| CC[C@H]1C=C[C@@H](/C=N\O)C1 | 50.6 ± 0.7 | -34.1 ± 0.7 |
| CCC1C=CCC1.[C-]#[N+]O | 52.6 ± 0.7 | 14.7 ± 0.7 |

**C1=CC(C2CC2)CC1.O**

| product | barrier (kcal/mol) | reaction energy (kcal/mol) |
|---|---|---|
| O[C@H]1CCC[C@H]1C1CC1 | 55.2 ± 0.4 | -12.1 ± 0.4 |
| O[C@H]1CC[C@@H](C2CC2)C1 | 55.7 ± 0.4 | -11.7 ± 0.4 |
| O[C@H]1CCC[C@@H]1C1CC1 | 61.0 ± 0.4 | -11.3 ± 0.4 |

**N#CCC[C]O**

| product | barrier (kcal/mol) | reaction energy (kcal/mol) |
|---|---|---|
| N#C[C@H]1C[C@H]1O | 28.1 ± 0.4 | -32.8 ± 0.4 |
| N=C1CC[C]O1 | 59.2 ± 0.4 | -0.3 ± 0.4 |
| CCC#N.[C-]#[O+] | 60.7 ± 0.5 | -52.4 ± 0.4 |